Partners for CC(=O)NC1CO1: lowest computed barriers found (gas phase, electronic energies; relative to the pair in contact; products in contact; ±3 kJ/mol)

| partner | products | barrier (kJ/mol) | reaction energy (kJ/mol) |
|---|---|---|---|
| acetylium | CC(=O)[NH+](C(C)=O)C1CO1 | 58 | 42 |
| methaniminium | CC(=O)/[NH+]=C/COCN | 60 | -21 |
| ammonium | CC(=O)/[NH+]=C/CO.N | 71 | 50 |
| bromide | CC(=O)NC([O-])CBr | 118 | 96 |
| nitronium | CC(=O)NC1CO[N+](=O)O1 | 172 | -68 |